Easiest computed reactions found for N#C/C=C\CCl, by partner (electronic energies, gas phase; relative to separate molecules; machine-learned potential, ±0.6 kcal/mol)

| partner | products | barrier (kcal/mol) | reaction energy (kcal/mol) |
|---|---|---|---|
| methylenetrimethylphosphorane | CP1(C)(C)CC(CCl)C1C#N | 6.7 | -21.1 |
| ozone | N#C[C@@H]1OOO[C@@H]1CCl | 7.8 | -48.2 |
| nitrone | CN1CN=C(/C=C\CCl)O1 | 13.2 | -23.6 |
| vinyl alcohol | N=C(/C=C\CCl)CC=O | 25.1 | -13.2 |
| methanethiol | CSC(C=C=N)CCl | 41.7 | 2.3 |
| silane | [SiH3]N=C=CCCCl | 47.1 | -19.8 |